Isomers, calculated energies in kJ/mol (electronic energies, gas phase; best shapes found; ±3 kJ/mol)

| isomer | energy |
|---|---|
| C=C1CN[C@H](C)[C@@H]1CC | 0 |
| C=C(C)C(CC)CC=N | 23 |
| C/C=N/C/C(C)=C/CC | 32 |
| C=CNC/C(C)=C/CC | 49 |

| isomer | energy |
|---|---|
| OCB1C=CS1 | 0 |
| OCBC=C=S | 30 |
| B=C(C=S)CO | 139 |
| OCBC1=CS1 | 165 |

| isomer | energy |
|---|---|
| C[C@H]1C[C@]2(Cl)NCC[C@]2(C)O1 | 0 |
| C[C@H]1C[C@@]2(Cl)C[C@H](CCN2)O1 | 22 |
| C=CC[C@]1(Cl)NCC[C@]1(C)O | 61 |
| C=N[C@@]1(Cl)C[C@H](C)OC1(C)C | 73 |
| C[C@H]1C[C@]2(Cl)[NH2+]C[CH-][C@]2(C)O1 | 314 |

| isomer | energy |
|---|---|
| CC(C)=NC(C)N=C=O | 0 |
| C=C(C)NC(C)N=C=O | 8 |
| CC(C)=N/C(C)=N/C=O | 34 |
| C/C=N/C(C)(C)OC#N | 86 |